Loss of hydrogen fluoride, calculated barrier and reaction energy (electronic energies, gas phase; products apart; closed-shell steps only)

(barrier, reaction energy; kJ/mol)
CC(CCl)/N=C(/O)F → CC(CCl)N=C=O.F: 153 ± 2, -10 ± 2
C[C@@H](F)N1[C@@H]2CO[C@@H]21 → C=CN1[C@@H]2CO[C@@H]21.F: 243 ± 2, 66 ± 2
C[Si](C)(C)NC(=S)NC(F)F → C[Si](C)(C)NC(=S)/N=C/F.F: 237 ± 3, 76 ± 3
FC(F)(F)NC(=S)Nc1ccco1 → F.FC(F)=NC(=S)Nc1ccco1: 262 ± 4, 101 ± 4
NC(=S)NC(F)F → F.NC(=S)/N=C/F: 234 ± 2, 75 ± 2
Cc1ccc(NC(=S)NC(F)F)cc1 → Cc1ccc(NC(=S)/N=C/F)cc1.F: 227 ± 4, 67 ± 4
NCO[C@@H](Cl)[C@@H](CF)NN → C=C(NN)C(Cl)OCN.F: 296 ± 3, 28 ± 3
CC(=O)ONC(=S)NC(F)F → CC(=O)ONC(=S)/N=C/F.F: 243 ± 3, 85 ± 3
CC(=O)NC(=S)NCF → C=NC(=S)NC(C)=O.F: 262 ± 3, 119 ± 3
FC(F)NC(=S)N[SiH3] → F.F/C=N\C(=S)N[SiH3]: 253 ± 2, 87 ± 2